Isomers, calculated energies in kJ/mol (gas phase, no zero-point energy; best shapes found; ±2 kJ/mol)

CN[SiH]1CN=C1C  0
C=C1NC[SiH]1NC  25
C[C@@]12CN[Si@@H]1CN2  61
C=C(NC)/[SiH]=N/C  111

---

CC1=NN=C/C1=C\F  0
CN1N=CC2=C1C2F  217
CN1C=C2C(=N1)C2F  234

---

C=C1C[C@@H]2C[C@H]1CS2  0
C=C1[C@H]2CC[C@@H]1SC2  13
C=C1C=CCC1CS  42
C=C(C)C1C=CSC1  47

---

CN1C(=O)CC1Cl  0
C/N=C(O)/C=C/Cl  55
CNC(Cl)C=C=O  74
CN1C(O)=CC1Cl  146